Computed reactions and their energies (gas phase, no zero-point energy; products apart; closed-shell steps only; machine-learned potential)

Reactions of O=C1CC2COC(Cl)=C1O2

| product | reaction energy (kJ/mol) |
|---|---|
| C=CCC(=O)C(=O)C(=O)Cl | -125 ± 3 |
| Cl[C@@]12OC[C@@H]3CC(=C1O3)O2 | +164 ± 3 |
| OC1=CC2COC(Cl)=C1O2 | +95 ± 3 |
| O=C1C[C@@H]2CO[C@@]1(Cl)[C]O2 | +82 ± 3 |

Reactions of C/C(S)=C1/NC[SiH2]1

| product | reaction energy (kJ/mol) |
|---|---|
| C=NC(=[SiH-])C(C)=[SH+].[H][H] | +233 ± 2 |
| CC1=C(S)NC[SiH2]1 | -82 ± 2 |

Reactions of COOCP(C)C

| product | reaction energy (kJ/mol) |
|---|---|
| CO.CP(C)C=O | -196 ± 2 |

Reactions of COOCF

| product | reaction energy (kJ/mol) |
|---|---|
| CO.O=CF | -237 ± 1 |
| C=O.C=O.F | -127 ± 2 |
| COCOF | +105 ± 1 |

Reactions of C#CCCOOC

| product | reaction energy (kJ/mol) |
|---|---|
| C#CCCO.C=O | -190 ± 1 |

Reactions of C=CCOOC

| product | reaction energy (kJ/mol) |
|---|---|
| C=CC=O.CO | -216 ± 1 |
| C=CCO.C=O | -184 ± 1 |